Calculated reaction path (electronic energies, gas phase; from a machine-learned potential, ±2 kJ/mol)

N#CC1=N[C@@H](O)[C@@H](Cl)C1 → N#CC(=N)CC(Cl)C=O

14
reactant, positions in Å
N 3.2 -1.7 -0.9
C 2.2 -1.3 -0.6
C 1.0 -0.7 -0.2
N 0.5 -0.8 1.0
C -0.8 -0.2 1.0
O -1.2 0.5 2.1
C -0.9 0.7 -0.3
Cl -0.3 2.3 -0.0
C 0.1 -0.1 -1.2
H -1.5 -1.0 0.9
H -0.6 1.3 2.2
H -1.9 0.8 -0.7
H -0.5 -0.9 -1.8
H 0.6 0.5 -1.9

14
transition state, 230 kJ/mol above the reactant
N 3.5 -0.9 -0.3
C 2.3 -0.7 -0.2
C 0.9 -0.6 -0.1
N 0.2 -0.8 1.0
C -1.1 -0.0 0.9
O -0.8 0.6 2.0
C -1.0 0.7 -0.5
Cl -0.5 2.3 -0.3
C 0.0 -0.2 -1.3
H -1.9 -0.8 0.9
H 0.3 -0.3 2.0
H -2.0 0.7 -1.0
H -0.5 -1.0 -1.7
H 0.5 0.4 -2.0

14
product, 53 kJ/mol relative to the reactant
N 3.5 -0.5 -0.8
C 2.4 -0.5 -0.5
C 1.0 -0.6 0.0
N 0.7 -1.0 1.2
C -1.8 0.3 0.9
O -1.9 1.0 1.8
C -1.0 0.8 -0.4
Cl -0.1 2.3 -0.1
C -0.1 -0.3 -1.0
H -2.2 -0.7 0.8
H 1.5 -1.2 1.7
H -1.8 1.0 -1.1
H -0.7 -1.2 -1.2
H 0.3 0.1 -1.9

Bond lengths, start to saddle to product (Å; atoms in order): N4–C5 1.48, 1.52, 2.83; O6–H11 0.96, 1.48, 4.13; N4–H11 2.64, 1.16, 1.02


CC(Cl)CSS → CC(CCl)SS

13
reactant, positions in Å
C 0.4 0.7 -1.1
C -0.5 -0.4 -0.8
Cl -2.1 -0.1 -1.7
C -0.8 -0.7 0.6
S 0.6 -1.2 1.6
S 1.3 0.6 2.5
H 0.0 1.6 -0.6
H 0.5 0.9 -2.1
H 1.4 0.5 -0.7
H -0.1 -1.4 -1.3
H -1.5 -1.5 0.7
H -1.3 0.2 1.1
H 2.1 0.9 1.5

13
transition state, 210 kJ/mol above the reactant
C 0.5 0.7 -1.0
C -0.1 -0.5 -0.5
Cl -2.4 -0.1 -1.6
C -1.1 -0.6 0.5
S 0.7 -1.1 1.4
S 1.3 0.6 2.3
H 0.3 1.6 -0.3
H 0.2 0.9 -2.0
H 1.6 0.6 -1.0
H 0.0 -1.4 -1.1
H -1.7 -1.5 0.6
H -1.4 0.3 1.0
H 2.3 0.8 1.6

13
product, -1 kJ/mol relative to the reactant
C 0.7 0.5 -1.0
C 0.0 -0.6 -0.3
Cl -2.5 -0.1 -1.3
C -1.4 -0.3 0.1
S 1.0 -1.1 1.2
S 1.0 0.5 2.4
H 0.7 1.4 -0.4
H 0.1 0.7 -1.9
H 1.7 0.3 -1.3
H 0.0 -1.5 -0.9
H -1.8 -1.2 0.7
H -1.5 0.6 0.7
H 2.1 1.1 1.9

Changing bonds at start, saddle and product (Å; atoms numbered as listed): C2–Cl3 1.80, 2.56, 2.74; C4–S5 1.82, 2.11, 2.73; C2–S5 2.79, 2.19, 1.83; Cl3–C4 2.68, 2.49, 1.79